Computed reactions, easiest found (gas phase, electronic energies; products apart; closed-shell steps only)

{
  "reactant": "CCN1OCSC1S",
  "reactions_kcal_mol": [
    {
      "product": "CC[NH+]1OCSC1[S-]",
      "barrier": 27,
      "reaction_energy": 18,
      "error": 1,
      "type": "[1,3] hydrogen shift"
    },
    {
      "product": "C/C=N/C(S)SCO",
      "barrier": 54,
      "reaction_energy": -27,
      "error": 1
    },
    {
      "product": "CC/N=C(\\S)SCO",
      "barrier": 58,
      "reaction_energy": -37,
      "error": 2
    }
  ]
}

{
  "reactant": "CC1=C(N)SCC1",
  "reactions_kcal_mol": [
    {
      "product": "CC1(C(N)=S)CC1",
      "barrier": 59,
      "reaction_energy": 7,
      "error": 2,
      "type": "[1,3] shift of a group"
    },
    {
      "product": "C=C1CCSC1=N.[H][H]",
      "barrier": 63,
      "reaction_energy": 29,
      "error": 1,
      "type": "loss of hydrogen"
    },
    {
      "product": "CC1CCSC1=N",
      "barrier": 68,
      "reaction_energy": -7,
      "error": 1,
      "type": "[1,3] hydrogen shift"
    },
    {
      "product": "C/C=C(/C)C(N)=S",
      "barrier": 68,
      "reaction_energy": 1,
      "error": 1
    },
    {
      "product": "C=CC(C)C(N)=S",
      "barrier": 70,
      "reaction_energy": 4,
      "error": 1
    },
    {
      "product": "CC(=C=N)CCS",
      "barrier": 70,
      "reaction_energy": 26,
      "error": 1
    },
    {
      "product": "CC1=CCSC1=N.[H][H]",
      "barrier": 90,
      "reaction_energy": 22,
      "error": 1,
      "type": "loss of hydrogen"
    }
  ]
}

{
  "reactant": "NCC1CC2(CC2)CN1CF",
  "reactions_kcal_mol": [
    {
      "product": "C=N.FCN1CCC2(CC2)C1",
      "barrier": 103,
      "reaction_energy": 24,
      "error": 1
    },
    {
      "product": "CC(CN)N(CF)CC1=CC1",
      "barrier": 122,
      "reaction_energy": 43,
      "error": 1
    }
  ]
}